Loss of water: 15 computed examples (gas phase, electronic energies; products apart, ions in contact; closed-shell steps only; from a machine-learned potential)

barrier, reaction energy in kcal/mol
CN[C@H]1C[C@@H](O)C[C@@H]1C>>CN[C@H]1CC=C[C@@H]1C.O  70 ± 1  +15 ± 1
OCC1CCC=C1F>>C=C1CCC=C1F.O  71 ± 1  +8 ± 1
CC1(O)CCC(CON)=N1>>CC1=CCC(CON)=N1.O  69 ± 1  +15 ± 1
CC[C@H](C[C@H](N)CO)NO>>CCC(=N)CC(N)CO.O  61 ± 1  -27 ± 1
CC(=O)[C@H]1CCC[C@@H]1C(=O)OO>>CC(=O)[C@@]12CCC[C@@H]1C(=O)O2.O  49 ± 2  -44 ± 1
C=N[C@H](NC)[C@](C)(O)CC>>C=NC(NC)C(=C)CC.O  73 ± 1  +16 ± 1
CP[C@](C)(F)[C@@](C)(N)O>>C=C(N)C(C)(F)PC.O  58 ± 1  +18 ± 1
CC(C)(O)NC=S>>CC(C)=NC=S.O  52 ± 1  +22 ± 1
CC/C(=C/N)C(O)CCl>>CC/C(C=N)=C/CCl.O  44 ± 1  +14 ± 1
CN(O)SCO>>C/N=[S+]/[CH-]O.O  48 ± 2  -6 ± 1
C/C(Cl)=C(\O)CN>>CC(Cl)=C=CN.O  89 ± 1  +29 ± 1
CC1=C(O)C(F)CCC1>>CC1=C=C(F)CCC1.O  92 ± 1  +57 ± 1
CC(C)=C(O)[BH2-][OH+]CP(C)F>>CC(C)=CBOCP(C)F.O  25 ± 1  -37 ± 1
C=C(C)C/C(O)=[O+]/CC(=O)O>>C=C(C)C/C(O)=[O+]/C=C=O.O  84 ± 1  +45 ± 1
CS[C@]1(O)C[C@](C)(N=N)N1>>CSC1=CC(C)(N=N)N1.O  66 ± 1  +24 ± 1